Easiest reactions found, calculated (electronic energies, gas phase; products apart; ±3 kJ/mol)

Start: CC#CC1=CC(C(N)=O)C1
* CC#CC1=CC(C(=N)O)C1, barrier 192 kJ/mol, reaction energy 47 kJ/mol
* CC#CC1=CCC1.N=C=O, barrier 358 kJ/mol, reaction energy 73 kJ/mol
* C=C=C=C=CC(C)C(N)=O, barrier 380 kJ/mol, reaction energy 58 kJ/mol